Isomers by computed energy, kcal/mol (electronic energies, gas phase; best shapes found; ±0.4 kcal/mol)

| isomer | energy |
|---|---|
| CC(S)C(=O)F | 0.0 |
| CC(F)C(=O)S | 6.7 |
| CCOC(F)=S | 14.5 |
| CC(O)C(F)=S | 17.8 |
| C=CC(O)(F)S | 21.7 |
| C[C@H]1O[C@@]1(F)S | 34.5 |